Calculated reactions, lowest barriers found (gas phase, electronic energies; reactants and products apart; closed-shell steps only)

Start: C1S[C@H]2C[C@@H]1O2

| product | barrier (kJ/mol) | reaction energy (kJ/mol) |
|---|---|---|
| C=CSCC=O | 172 ± 9 | -34 ± 2 |
| O=CC/C=C\S | 216 ± 2 | -42 ± 2 |
| SCC1C=CO1 | 233 ± 2 | 56 ± 2 |
| OC1C[C]SC1 | 287 ± 2 | 91 ± 2 |


Start: C#CC#CNC

| product | barrier (kJ/mol) | reaction energy (kJ/mol) |
|---|---|---|
| C#CC1=CN1C | 299 ± 2 | 162 ± 2 |
| C=C=C=C1CN1 | 379 ± 2 | 50 ± 2 |


Start: C=C1NCSC(C)(CN)O1

| product | barrier (kJ/mol) | reaction energy (kJ/mol) |
|---|---|---|
| C=[NH+]C(=C)[O-].CC(=S)CN | 176 ± 3 | 184 ± 3 |
| C=C(CN)SCNC(C)=O | 186 ± 3 | -68 ± 3 |
| C=NC(=C)OC(C)(S)CN | 210 ± 3 | 76 ± 3 |
| CC1=NCSC(C)(CN)O1 | 215 ± 3 | -70 ± 3 |
| C[C@]12NCS[C@](C)(CN1)O2 | 226 ± 3 | -75 ± 3 |
| C=C(CN)OC(=C)NCS | 258 ± 3 | 72 ± 3 |


Start: N=C=CCOC#CC=S

| product | barrier (kJ/mol) | reaction energy (kJ/mol) |
|---|---|---|
| C=CC#N.O=C=C=CS | 20 ± 3 | -90 ± 3 |


Start: C/C(F)=C(/C)S

| product | barrier (kJ/mol) | reaction energy (kJ/mol) |
|---|---|---|
| C[C@H]1S[C@@]1(C)F | 209 ± 9 | -7 ± 2 |
| CC(=S)C(C)F | 212 ± 2 | -6 ± 2 |
| C.CC(F)=C=S | 439 ± 2 | 137 ± 2 |


Start: CC(C)=C1CCC1(C)C

| product | barrier (kJ/mol) | reaction energy (kJ/mol) |
|---|---|---|
| C.C=C(C)C1=C(C)CC1 | 350 ± 2 | 78 ± 2 |


Start: N=C1N=CCCS1

| product | barrier (kJ/mol) | reaction energy (kJ/mol) |
|---|---|---|
| C=CN=C=N.C=S | 219 ± 2 | 184 ± 2 |
| N#C/N=C\CCS | 244 ± 2 | 44 ± 2 |
| N=C=N/C=C\CS | 249 ± 2 | 62 ± 2 |
| NC1=NC=CCS1 | 269 ± 2 | -31 ± 2 |
| N=C=NCCC=S | 276 ± 2 | 73 ± 2 |


Start: C=C1OC[C@H]2CN[C@@]12C

| product | barrier (kJ/mol) | reaction energy (kJ/mol) |
|---|---|---|
| C[C@@]12OC[C@H]3CN1[C@]32C | 294 ± 3 | 45 ± 3 |
| C=C1OC[C-]2C[NH2+]C12C | 355 ± 3 | 258 ± 3 |
| CC1=[O+][CH-][C@H]2CN[C@@]12C | 367 ± 3 | 199 ± 9 |
| C#C[C@]1(C)NC[C@@H]1CO | 373 ± 3 | 118 ± 3 |
| C=COCC1CN=C1C | 429 ± 3 | 58 ± 3 |


Start: C=C1C[C@H]2S[C@@H]12

| product | barrier (kJ/mol) | reaction energy (kJ/mol) |
|---|---|---|
| C=C1C=C(S)C1 | 185 ± 9 | -7 ± 2 |
| C=C=CSC=C | 194 ± 2 | 40 ± 2 |
| C=C1CC=C1S | 235 ± 9 | -3 ± 2 |
| C=C1C=CC1S | 266 ± 2 | 8 ± 2 |


Start: C=CC(N)(N)S.ONC1CCO1

| product | barrier (kJ/mol) | reaction energy (kJ/mol) |
|---|---|---|
| C[C@H](N(O)[C@H]1CCO1)C(N)(N)S | 209 ± 4 | -104 ± 4 |


Start: Oc1nnn(O)c1CCS

| product | barrier (kJ/mol) | reaction energy (kJ/mol) |
|---|---|---|
| [O-][n+]1[nH]nc(O)c1CCS | 174 ± 3 | 13 ± 3 |
| [O-][N+]1=C(CCS)C(O)N=N1 | 226 ± 3 | 99 ± 3 |
| C=C1C(O)N=NN1O.C=S | 264 ± 3 | 224 ± 3 |
| O.OC1=NN=[N+]=C1CC[S-] | 287 ± 9 | 112 ± 9 |
| C=C1C(=O)N=NN1O.CS | 315 ± 9 | 149 ± 3 |
| O=C1N=NN(O)C1CCS | 333 ± 3 | 48 ± 3 |
| C=S.Cc1c(O)nnn1O | 354 ± 3 | 109 ± 3 |


Start: CCCCCSC#COC=O

| product | barrier (kJ/mol) | reaction energy (kJ/mol) |
|---|---|---|
| CCCCCSC=C=O.[C-]#[O+] | 131 ± 3 | -109 ± 3 |
| C=CCCC.O=COC=C=S | 161 ± 3 | 26 ± 3 |
| CCCCCC1=C(OC=O)S1 | 264 ± 3 | 24 ± 3 |